Easiest reactions found, calculated (electronic energies, gas phase; products apart; machine-learned potential, ±0.7 kcal/mol)

reaction, reaction energy, barrier (kcal/mol)
C=C1C(Br)C(O)(O)N1OC >> CO/N=C(\C)C(Br)C(=O)O  -36  32
C=C1C(Br)C(O)(O)N1OC >> C=O.CC1=NC(O)(O)C1Br  -25  32
C=C1C(Br)C(O)(O)N1OC >> C=C1C(Br)C(=O)N1OC.O  +3  45
C=C1C(Br)C(O)(O)N1OC >> CO/N=C(/C)C(Br)C(=O)O  -34  52
C=C1C(Br)C(O)(O)N1OC >> C=C(CBr)N(OC)C(=O)O  -25  54